Calculated reaction energies (gas phase, no zero-point energy; ±0.8 kcal/mol)

Reactions of C/C(S)=C(SC#N)/C(F)=C/O
* CC(=S)/C(SC#N)=C(/F)CO, ΔE +3 kcal/mol
* CC(S)=C=C(F)C(O)N=C=S, ΔE +12 kcal/mol